Calculated relative energies of isomers, kcal/mol (gas phase, electronic energies; best shapes found; ±0.7 kcal/mol)

C[C@H](O)[C@@]1(O)OCNB1O  0.0
CC(O)C(=O)B(O)NCO  0.5
C=[NH+][B-](O)(O)C(=O)C(C)O  2.9
C/C(O)=C(/O)B(O)NCO  3.5
C=NB(O)C(O)(O)C(C)O  19.0

NC[C@H]1C=C[C@@H](O)C1(O)O  0.0
NCC(/C=C\CO)C(=O)O  1.2
NCC(C/C=C/O)=C(O)O  14.1